Calculated reaction energies (electronic energies, gas phase; relative to separate molecules; machine-learned potential, ±0.8 kcal/mol)

From C/C(=C\F)ON.SC(Cl)C1=CC1
  C=C(ON)[C@H](F)[C@H]1C[C@@H]1[C@@H](S)Cl   ΔE -55.8 kcal/mol  (addition)
  C=C(ON)[C@H](F)[C@@H]1C[C@H]1[C@@H](S)Cl   ΔE -54.3 kcal/mol  (addition)